Computed reactions, easiest found (gas phase, no zero-point energy; relative to separate molecules; from a machine-learned potential, ±4 kJ/mol)

From C=CC(=C)OC.FC(F)(F)OCBr

| product | reaction energy (kJ/mol) | barrier (kJ/mol) | kind |
|---|---|---|---|
| CO/C(C)=C/CC(Br)OC(F)(F)F | -113 | 219 | addition |
| C=CC(CCBr)(OC)OC(F)(F)F | -97 | 306 |  |
| C=C(CCC(Br)OC(F)(F)F)OC | -110 | 364 | addition |